Easiest reactions found, calculated (gas phase, electronic energies; reactants and products apart)

Start: C=C1CC1.CC(=N)OC=O
→ C=C(NC1(C)CC1)OC=O: activation energy 1.71 ± 0.03 eV; ΔE = -1.05 ± 0.03 eV
→ C=C(NCC1CC1)OC=O: activation energy 1.81 ± 0.03 eV; ΔE = -0.95 ± 0.03 eV
→ CC(N)(CC1=CC1)OC=O: activation energy 2.01 ± 0.03 eV; ΔE = -0.23 ± 0.03 eV
→ CC(=N)OC(O)CC1=CC1: activation energy 2.01 ± 0.03 eV; ΔE = +0.16 ± 0.03 eV

Start: CO[C@@]1(C)N(C(C)=N)[C@@]1(C)O
→ C=C(O)C(C)(/N=C(/C)N)OC: activation energy 1.06 ± 0.03 eV; ΔE = -0.52 ± 0.03 eV
→ CC(=N)/N=C(\C)C(C)=O.CO: activation energy 1.36 ± 0.03 eV; ΔE = -0.15 ± 0.03 eV
→ CC(=N)N(C)C(C)(O)C(C)=O: activation energy 3.03 ± 0.03 eV; ΔE = -1.10 ± 0.03 eV
→ CN/C(C)=N/C(C)(O)C(C)=O: activation energy 3.14 ± 0.03 eV; ΔE = -1.21 ± 0.03 eV

Start: CN1OCC(=O)C1O
→ CNOCC(=O)C=O: activation energy 1.74 ± 0.02 eV; ΔE = +0.49 ± 0.02 eV
→ C=NC(O)C(=O)CO: activation energy 2.31 ± 0.09 eV; ΔE = -1.11 ± 0.02 eV
→ CN1OC[C@@]2(O)O[C@@H]12: activation energy 2.44 ± 0.03 eV; ΔE = +0.80 ± 0.02 eV
→ C[n+]1cc([O-])co1.O: activation energy 2.56 ± 0.02 eV; ΔE = +1.09 ± 0.02 eV
→ C=NOC/C(O)=C/O: activation energy 2.69 ± 0.02 eV; ΔE = +0.49 ± 0.02 eV
→ CN1[OH+]CC([O-])=C1O: activation energy 3.10 ± 0.03 eV; ΔE = +3.08 ± 0.02 eV

Start: C#CNC(=C)N.NCN1OC1Cl
→ C=C(N)N[C]CNCN1OC1Cl: activation energy 2.29 ± 0.04 eV; ΔE = -0.23 ± 0.04 eV
→ C#CN[C@@H](N)CNCN1O[C@@H]1Cl: activation energy 3.45 ± 0.04 eV; ΔE = -0.41 ± 0.04 eV